Calculated reactions, lowest barriers found (gas phase, electronic energies; reactants and products apart; closed-shell steps only)

{
  "reactant": "C[C@@H]1[C@H](N)NC[C@@]1(O)S",
  "reactions_kj_mol": [
    {
      "product": "C[C@H]1C(=O)CN[C@H]1N.S",
      "barrier": 205,
      "reaction_energy": 34,
      "error": 3,
      "type": "loss of hydrogen sulfide"
    },
    {
      "product": "C[C@@H]1C=NC[C@@]1(O)S.N",
      "barrier": 223,
      "reaction_energy": 42,
      "error": 3,
      "type": "loss of ammonia"
    },
    {
      "product": "C[C@H](C=N)[C@](O)(S)CN",
      "barrier": 237,
      "reaction_energy": 38,
      "error": 3
    },
    {
      "product": "C[C@H]1C(O)=CN[C@H]1N.S",
      "barrier": 245,
      "reaction_energy": 86,
      "error": 3,
      "type": "loss of hydrogen sulfide"
    },
    {
      "product": "CCC(N)NCC(O)=S",
      "barrier": 286,
      "reaction_energy": 7,
      "error": 3
    },
    {
      "product": "CCC(O)(S)CNC=N",
      "barrier": 373,
      "reaction_energy": 2,
      "error": 3
    }
  ]
}

---

{
  "reactant": "CC(C)C(=O)C(C)S",
  "reactions_kj_mol": [
    {
      "product": "CC(C)[C@@]1(O)S[C@@H]1C",
      "barrier": 145,
      "reaction_energy": 33,
      "error": 2
    },
    {
      "product": "CC1SC1=O.CCC",
      "barrier": 295,
      "reaction_energy": 112,
      "error": 2
    },
    {
      "product": "CC(C)C=O.CC=S",
      "barrier": 316,
      "reaction_energy": 120,
      "error": 9
    },
    {
      "product": "CC(C)C(C)C(=O)S",
      "barrier": 321,
      "reaction_energy": -21,
      "error": 2
    },
    {
      "product": "CCSC(=O)C(C)C",
      "barrier": 326,
      "reaction_energy": -29,
      "error": 2
    },
    {
      "product": "CC(C)C(=O)CCS",
      "barrier": 388,
      "reaction_energy": 8,
      "error": 2
    }
  ]
}

---

{
  "reactant": "C[Si]1(N)CCCO1",
  "reactions_kj_mol": [
    {
      "product": "[CH2-][Si]1([NH3+])CCCO1",
      "barrier": 292,
      "reaction_energy": 249,
      "error": 2,
      "type": "[1,3] hydrogen shift"
    },
    {
      "product": "[CH2-][Si]1(N)CCC[OH+]1",
      "barrier": 300,
      "reaction_energy": 288,
      "error": 2,
      "type": "[1,3] hydrogen shift"
    },
    {
      "product": "CCCO[Si](C)=N",
      "barrier": 321,
      "reaction_energy": 166,
      "error": 2
    },
    {
      "product": "C.N=[Si]1CCCO1",
      "barrier": 329,
      "reaction_energy": 206,
      "error": 2,
      "type": "loss of methane"
    },
    {
      "product": "C=CC[Si](C)(N)O",
      "barrier": 344,
      "reaction_energy": 14,
      "error": 2
    },
    {
      "product": "C=[Si](N)OCCC",
      "barrier": 368,
      "reaction_energy": 196,
      "error": 2
    }
  ]
}

---

{
  "reactant": "C=COCBr.O=C1CCC1=S",
  "reactions_kj_mol": [
    {
      "product": "BrCOC1COC2=C(CC2)S1",
      "barrier": 110,
      "reaction_energy": -92,
      "error": 3,
      "type": "[4+2] cycloaddition"
    },
    {
      "product": "O=C1CCC(OCBr)CC1=S",
      "barrier": 169,
      "reaction_energy": -204,
      "error": 3
    },
    {
      "product": "S=C1CC=C1OCCOCBr",
      "barrier": 208,
      "reaction_energy": -29,
      "error": 3,
      "type": "addition"
    }
  ]
}